Isomers, calculated energies in kcal/mol (electronic energies, gas phase; best shapes found; ±0.6 kcal/mol)

| isomer | energy |
|---|---|
| CNC(=S)C(C)=O | 0.0 |
| C=C(O)C(=S)NC | 10.1 |
| C/N=C(\S)C(C)=O | 11.1 |
| C=C(O)/C(S)=N\C | 30.5 |
| C=[NH+]/C([S-])=C(\C)O | 42.9 |
| CNC1(S)CC1=O | 49.9 |

| isomer | energy |
|---|---|
| C[C@H](Cl)N1C[C@]1(C)O | 0.0 |
| CC(=O)CC(C)NCl | 1.0 |
| C[C@H]1C[C@](C)(O)N1Cl | 10.4 |
| C=C(O)CC(C)NCl | 11.1 |

| isomer | energy |
|---|---|
| CCC(=O)C(=N)CF | 0.0 |
| NC1(CF)CCC1=O | 9.1 |
| NC1(CF)CC=C1O | 23.1 |

| isomer | energy |
|---|---|
| NC1=CNP(N)CC1=C=C=O | 0.0 |
| C=C(C=C=O)/C(N)=C\NP=N | 9.2 |
| C=C(C=C=O)/C(N)=C\N=P\N | 10.6 |
| N=C1CNP(N)CC1=C=C=O | 12.1 |
| NC1=C(C#C[O-])CP([NH3+])N=C1 | 39.7 |